FC(F)(F)/C=C/CCl with 6 partners: lowest calculated barriers found (gas phase, electronic energies; relative to separate molecules; from a machine-learned potential, ±3 kJ/mol)

| partner | products | barrier (kJ/mol) | reaction energy (kJ/mol) |
|---|---|---|---|
| nitrone | CN1C[C@H](CCl)[C@@H](C(F)(F)F)O1 | 53 | -136 |
| cyclopentadiene | FC(F)(F)[C@H]1[C@H](CCl)[C@H]2C=C[C@@H]1C2 | 67 | -132 |
| 2-methoxybutadiene | COC1=CC[C@H](CCl)[C@@H](C(F)(F)F)C1 | 91 | -196 |
| hydrazine | NNC(CCl)CC(F)(F)F | 145 | -106 |
| hydrogen chloride | FC(F)(F)CC(Cl)CCl | 176 | -84 |
| hydrogen fluoride | FC(CCl)CC(F)(F)F | 198 | -65 |